Calculated relative energies of isomers, kJ/mol (electronic energies, gas phase; best shapes found; from a machine-learned potential, ±3 kJ/mol)

isomer,energy
CC[C@@]1(C)C[C@H](N)CN1C,0
CCC(C)(CC=N)N(C)C,74
CCC(C)(/C=C/N)N(C)C,74

isomer,energy
C/C=C\C=C\C(=O)OC,0
C=C[C@@H]1C[C@H]1C(=O)OC,44
C=C=CC/C=C(/O)OC,196
C=CC1C/C1=C(/O)OC,205

isomer,energy
C=CCC(=N)N1C[SiH2]C1,0
C=C/C=C(\[NH-])[NH+]1C[SiH2]C1,162
C=CCC(=N)[NH+]1C[SiH-]C1,189

isomer,energy
CC(C)N(C)C(=O)CF,0
CCCN(C)C(=O)CF,5
CO/C(CF)=N/C(C)C,68
CC(C)N(C)/C(O)=C\F,118